Calculated reactions, lowest barriers found (gas phase, electronic energies; reactants and products apart; closed-shell steps only)

product, barrier, reaction energy (kJ/mol)

From CO[Si@H](C)S[C@@H](C)SC
C=CSC.CO[SiH](C)S	221 ± 3	85 ± 3
C[CH-][S+](SC)[SiH](C)OC	305 ± 9	186 ± 3
CC=S.CO[SiH](C)SC	321 ± 3	91 ± 3
C=[SiH]OC.CSC(C)S	321 ± 3	299 ± 3
CO[Si@@]1(C)CS[C@H](C)S1.[H][H]	324 ± 3	24 ± 3
CO[SiH2]C.CSC(C)=S	328 ± 3	151 ± 3

From C=C(Br)OCF.O=CC(O)CF
CC(Br)(O/C=C(/O)CF)OCF	169 ± 4	-72 ± 4
F.O[C@H](CF)[C@H]1C=C(Br)OCO1	252 ± 4	-84 ± 4
O=C[C@H](O)C[C@](Br)(CF)OCF	350 ± 9	-124 ± 4

From S=C=C1CNC(OCS)C1
C=S.OC1CC(=C=S)CN1	168 ± 3	79 ± 3
OCS.S=C=C1CC=NC1	199 ± 3	47 ± 3
[S-]/C(OCS)=C1/CC=[NH+]C1	231 ± 3	69 ± 3

From CN1CCCC(=O)C1=C=O
C=NCCCC(=O)C#CO	296 ± 3	168 ± 3
C=CCC(=O)C(=C=O)NC	316 ± 3	50 ± 3
C=CCN(C)C(=C=O)C=O	335 ± 3	102 ± 3
C[N+]1=C(C=O)C([O-])=CCC1	365 ± 9	103 ± 9
CN1C[C@H]2C[C@@]2(O)C1=C=O	424 ± 9	122 ± 3

From C=CC(C)(C(C)=O)N(C)O
C=CC(C)(N=C)C(C)=O.O	252 ± 3	-88 ± 3
C=CC(C)(C(=C)O)N(C)O	299 ± 3	44 ± 3
C.C=CC1(C)C(=O)ON1C	333 ± 3	23 ± 3

From C[SiH2]C/C=C\CC(C)N
C/C=C\CC(C)N[SiH2]C	228 ± 3	-49 ± 3
C=CCC[SiH2]C.CC=N	233 ± 3	94 ± 3
C[C@H](N)CC[C@H]1C[Si@@H]1C	240 ± 3	52 ± 3
C=C/C=C\C(C)N.C[SiH3]	277 ± 3	129 ± 3
C/C=C/C=C\C[SiH2]C.N	296 ± 3	48 ± 3
C=CC/C=C\C[SiH2]C.N	311 ± 3	77 ± 3
C[SiH2]CC[C@H]1C[C@@H](C)N1	403 ± 3	35 ± 3